[3,3] sigmatropic shift, calculated reaction energy and barrier (electronic energies, gas phase; closed-shell steps only; from a machine-learned potential)

reaction energy, barrier in kJ/mol
- C=C(C)OC(O)C(C)=O → CC(=O)CO/C(C)=C/O: 46 ± 2, 211 ± 2
- C=C[C@@H](C[C@H](C)CC)SC#N → CCC(C)C/C=C/CN=C=S: -7 ± 3, 107 ± 3
- C=CN1CC=C(C)C1 → C=C(C)C1CC=NC1: -28 ± 2, 255 ± 2
- COC(=O)OC(F)(Br)N=O → COC(=O)OO/N=C(\F)Br: 199 ± 3, 290 ± 3
- CC1=CCN1OC(=O)C#CCl → CC1=NCC1OC(=O)C#CCl: -167 ± 3, 116 ± 3
- C=C1CNC1N=C=C=O → N#CC(=O)CC1=CNC1: -178 ± 3, 37 ± 3
- C=C=CC(O)(CC)OC#N → C=C(/C=C(/O)CC)N=C=O: -145 ± 3, 65 ± 3
- C=CC1(NO)N=C1N=C → ONC1=CCCN=C=N1: -110 ± 3, 119 ± 4
- C=CC[C@@](C)(C=O)[C@@H](O)F → C=CCO/C=C(\C)C(O)F: 71 ± 3, 212 ± 3
- C=C=C(O)C(C=C)SC(=C)O → C=C/C=C(\O)C(=C)CC(O)=S: -165 ± 3, 81 ± 3
- C#CC(O)N(C)C#N → CN=C=NC=C=CO: 19 ± 2, 161 ± 2
- C/C(N)=N\NC(C)C#N → CC=C=NC(C)(N)N=N: 145 ± 3, 203 ± 3